[4+2] cycloaddition, calculated barrier (gas phase, no zero-point energy; relative to separate molecules; closed-shell steps only; ±0.8 kcal/mol)

(barrier; kcal/mol)
C=C1C(=S)C1N.CS/C(S)=C\S | CS[C@@]1(S)SC2=C(C[C@H]1S)[C@H]2N | 20.0
C=C(P)C=O.O=C/C=C/CF | O=C[C@@H]1CC(P)=CO[C@H]1CF | 23.8
C#CCC(O)O.C=C(Br)C#CS | OC(O)CC1=CC(S)=C=C(Br)C1 | 29.9
C#CC#CCS.O=C(O)C(O)F | O[C@@H](F)[C@@]1(O)OC=C=C=C1CS | 52.1
Clc1cccnc1.N#CN=N | ClC1=CN=C[C@@H]2NN=C=N[C@H]12 | 52.6
C=C1N=CN=N1.O=C1C=NC1Cl | Cl[C@@H]1C2=CN1[C@@]1(CO2)N=CN=N1 | 70.3